Loss of ketene, calculated barrier and reaction energy (electronic energies, gas phase; products apart; closed-shell steps only; from a machine-learned potential, ±0.6 kcal/mol)

(barrier, reaction energy; kcal/mol)
CC(=O)C1C=CNC=C1 → C1=CCNC=C1.C=C=O: 78.7, 33.1
CC(=O)C(C)CS[SiH3] → C=C=O.CCCS[SiH3]: 93.1, 29.4
C=C(O)N/C(C)=C/C → C/C=C(\C)N.C=C=O: 36.9, 13.8
CC(=O)SC=O → C=C=O.O=CS: 63.5, 30.4
C=C(O)[C@@H](C)[C@@H](C)C(C)C → C=C=O.CCC(C)C(C)C: 91.8, 17.2